Calculated relative energies of isomers, kcal/mol (gas phase, no zero-point energy; best shapes found)

CC(C)C(C)NC=O < C[C@@H]1C[C@@H](O)N[C@@H]1C < C[C@H](CC=O)[C@@H](C)N < C[C@H](/C=C\O)[C@@H](C)N
0.0, 9.1 ± 0.6, 15.3 ± 0.6, 23.9 ± 0.6

---

CSC(=O)C(=O)SC(C)NS < CS[C@@]1(O)C(=O)S[C@@H](C)N1S < CSC(=O)C1(O)SC(C)[NH+]1[S-]
0.0, 4.3 ± 0.8, 20.5 ± 0.8

---

NNC(=O)NC(N)=O < NNC(=O)/N=C(\N)O < NN/C(O)=N\C(N)=O < N=C(O)NC(=O)NN < N/N=C(/O)NC(N)=O
0.0, 9.0 ± 0.6, 12.4 ± 0.6, 17.4 ± 0.6, 20.1 ± 0.6

---

CC(=S)NCNCO < CC(=N)SCNCO < C/C(S)=N\CNCO < C/C([S-])=N/C[NH2+]CO < C=C(S)NCNCO < C/C([S-])=N\C[NH2+]CO
0.0, 6.1 ± 0.6, 11.5 ± 0.6, 16.3 ± 0.6, 20.0 ± 0.6, 40.8 ± 0.6

---

N=C1C=CN=C1 < C#CC(N)=C=N < NC1=CN=C=C1 < NC1=C=NC=C1 < NC1=C=CN=C1 < Nc1c#c[nH]c1
0.0, 42.7 ± 2.0, 55.9 ± 2.1, 58.5 ± 2.0, 59.5 ± 2.0, 84.0 ± 2.1

---

CS(=O)NC(=O)NCN < C[S+](O)/N=C(\[O-])NCN < CS(=O)/N=C(\[O-])[NH2+]CN
0.0, 11.2 ± 0.6, 25.3 ± 0.6

---

CC1(N)OCC1=O < CC(=N)C1(O)CO1 < C=C1OCC1(N)O < CC1=NC1(O)CO < C[C@@]12N[C@]1(O)CO2 < CC1=[NH+][C-](O)CO1 < C=[O+][C-](C)C(=N)O
0.0, 6.4 ± 0.5, 13.0 ± 0.5, 17.3 ± 0.5, 27.9 ± 0.5, 37.2 ± 0.5, 42.0 ± 0.5

---

CO[C@@H]1N=CC[C@@]1(C)CCl < C=C1CC[C@@H](Cl)N[C@H]1OC < CO[C@@H]1N[C@H](C)C/C1=C\Cl < C=CNC(OC)C(=C)CCl
0.0, 2.4 ± 0.7, 9.3 ± 0.7, 23.8 ± 0.7

---

CC(=O)NC(=O)NCCO < CC(=O)/N=C(/O)NCCO < C=C(O)NC(=O)NCCO < CC(=O)N/C(O)=N\CCO < C/C([O-])=N/C(=O)[NH2+]CCO
0.0, 15.2 ± 0.7, 22.3 ± 0.7, 23.2 ± 0.7, 26.1 ± 0.7

---

CC/N=C(\O)C(C)=O < C/C=N/C(O)=C(\C)O < CC/N=C1\OC1(C)O
0.0, 16.3 ± 0.6, 33.3 ± 0.6